Computed activation energies (gas phase, electronic energies; relative to separate molecules; closed-shell steps only; machine-learned potential)

reaction, barrier (kJ/mol)
CC(C)(C)/[O+]=C/C1CO1>>CC(C)C/[O+]=C/C1CO1  137 ± 2
CC(C)(C)/[O+]=C/C1CO1>>CC(C)(C)O[C]C1C[OH+]1  228 ± 2
CC1(N=O)CC1.N=NC1=CCN1>>C[C@@]1(N=O)C[C@H]1N/N=C1\CCN1  230 ± 9
F/C=C1/NS1.OOC1(O)CN1>>OO[C@@]1(O[C@@H](F)[C@H]2NS2)CN1  214 ± 3
CC(=O)Nc1ccncc1>>C/C(O)=N\c1ccncc1  183 ± 3
CC(=O)Nc1ccncc1>>C=C([O-])NC1=CC=[N+]=CC1  324 ± 3
CC(=O)Nc1ccncc1>>CC(=O)/N=C1\C=CN=CC1  347 ± 3
CC(=O)Nc1ccncc1>>C.O=C=Nc1ccncc1  353 ± 3
CC(=N)C(C)=C=C(C)C=N>>CC#CC(C)C=N.CC#N  214 ± 3
CC(=N)C(C)=C=C(C)C=N>>CC(=N)/C(C)=C/C(C)=C=N  298 ± 3
CC(=N)C(C)=C=C(C)C=N>>CC1=C(/C(C)=C(/C)N)C1=N  362 ± 3
CC(=N)C(C)=C=C(C)C=N>>CC1=CC(C)(C=N)N=C1C  427 ± 3
C=C(CC(=N)C=O)NC>>C=C(C)NC.N#CC=O  152 ± 3
C=C(CC(=N)C=O)NC>>C=C1CC(=N)C(O)N1C  160 ± 3
C=C(CC(=N)C=O)NC>>C/N=C1/CC(=N)C(O)C1  174 ± 3
C=C(CC(=N)C=O)NC>>C/N=C(/C)CC(=N)C=O  268 ± 3
C=C(CC(=N)C=O)NC>>CNC1CN=C(C=O)C1  399 ± 3
C=C/N=C(\C)C(=O)OCC>>C=C(/N=C\C)C(=O)OCC  169 ± 3
C=C/N=C(\C)C(=O)OCC>>C=C.C=C/N=C(\C)C(=O)O  282 ± 3
CC[C@@H](F)[C@@](C)(O)N(C)C>>CCC(F)C(C)=O.CNC  162 ± 3
CC[C@@H](F)[C@@](C)(O)N(C)C>>CC/C(F)=C(\C)N(C)C.O  235 ± 3
CC[C@@H](F)[C@@](C)(O)N(C)C>>C.CC/C(F)=C(/O)N(C)C  382 ± 3
CC[C@@H](F)[C@@](C)(O)N(C)C>>CC[C@@H](F)[C@@H](O)CN(C)C  502 ± 3
CC[C@@H](F)[C@@](C)(O)N(C)C>>CC[C@](O)([C@H](C)F)N(C)C  507 ± 3